Computed reactions, easiest found (electronic energies, gas phase; products apart; closed-shell steps only)

Start: CC1(C)CCNC1Cl
* CC1(C)C=NCC1.Cl, reaction energy 14.4 ± 0.6 kcal/mol   barrier 18.6 ± 0.6 kcal/mol  (loss of hydrogen chloride)
* C[C@H]1NCC[C@]1(C)Cl, reaction energy 3.0 ± 0.6 kcal/mol   barrier 61.2 ± 0.6 kcal/mol
* CC1(C)[CH-]C[NH2+]C1Cl, reaction energy 77.9 ± 0.6 kcal/mol   barrier 83.4 ± 0.6 kcal/mol  (hydrogen shift)
Start: CO[C@]12C[C@H]1N=C(C)N2C
* CC1=NC(C)CC(=O)N1C, reaction energy -48.3 ± 0.7 kcal/mol   barrier 45.2 ± 2.2 kcal/mol
* C=C(/C=N\C(C)=N\C)OC, reaction energy 9.8 ± 0.7 kcal/mol   barrier 49.8 ± 0.7 kcal/mol
* COC1(C)CC=NC(C)=N1, reaction energy -17.5 ± 0.7 kcal/mol   barrier 64.7 ± 0.7 kcal/mol
* [CH2-][N+]1=C(OC)CC=NC1C, reaction energy 31.3 ± 0.7 kcal/mol   barrier 92.3 ± 2.2 kcal/mol
Start: C/C=C(\CC)C(C)(C)O
* CCC(C)(CC)C(C)=O, reaction energy -12.7 ± 0.4 kcal/mol   barrier 67.0 ± 0.4 kcal/mol
* C/C=C\CC.CC(C)=O, reaction energy 10.5 ± 0.4 kcal/mol   barrier 84.6 ± 0.4 kcal/mol  (loss of acetone)
* C.C/C=C(\CC)C(C)=O, reaction energy 3.3 ± 0.4 kcal/mol   barrier 85.3 ± 0.4 kcal/mol  (loss of methane)
* CCC1(C(C)(C)O)CC1, reaction energy 7.7 ± 0.4 kcal/mol   barrier 85.8 ± 2.0 kcal/mol
Start: C#CC(O)(CBr)C(C)(C)O
* C=C=C(O)CBr.CC(C)=O, reaction energy 12.0 ± 0.7 kcal/mol   barrier 48.5 ± 0.7 kcal/mol  (loss of acetone)
* C=C(C)O.C=C=C(O)CBr, reaction energy 23.0 ± 0.7 kcal/mol   barrier 61.0 ± 0.7 kcal/mol
* C.C#CC(O)(CBr)C(C)=O, reaction energy 10.7 ± 0.7 kcal/mol   barrier 89.4 ± 0.7 kcal/mol  (loss of methane)
* C#CC(O)CBr.CC(C)=O, reaction energy 15.0 ± 0.7 kcal/mol   barrier 91.3 ± 0.7 kcal/mol  (loss of acetone)
* C#CC(=O)C(C)(C)O.CBr, reaction energy 13.4 ± 0.7 kcal/mol   barrier 91.3 ± 0.7 kcal/mol  (loss of bromomethane)
Start: C[C@H]1N[C@](C)(C=N)CO1
* C/C=N/C(C)(C=N)CO, reaction energy 9.0 ± 0.6 kcal/mol   barrier 65.5 ± 0.6 kcal/mol
* C.CC1(C=N)COC=N1, reaction energy 7.6 ± 0.6 kcal/mol   barrier 96.5 ± 0.6 kcal/mol  (loss of methane)
Start: C=CCC1(N)CC1
* C=CC.N=C1CC1, reaction energy 32.4 ± 0.5 kcal/mol   barrier 60.9 ± 0.5 kcal/mol  (loss of propene)
* C=CCC1([NH3+])[CH-]C1, reaction energy 73.6 ± 0.5 kcal/mol   barrier 75.3 ± 0.5 kcal/mol  ([1,3] hydrogen shift)
* C=CCC(=N)CC, reaction energy -12.7 ± 0.5 kcal/mol   barrier 86.0 ± 0.5 kcal/mol
* CC1CC2(CC2)N1, reaction energy 9.6 ± 0.5 kcal/mol   barrier 95.5 ± 0.5 kcal/mol
* C[C@H]1C[C@]2(N)C[C@H]12, reaction energy 3.1 ± 0.5 kcal/mol   barrier 103.2 ± 0.5 kcal/mol